Substituent effects on [R]C=N with 2-methoxybutadiene ([4+2] cycloaddition), calculated (gas phase, electronic energies; relative to separate molecules; lowest routes found; ±0.7 kcal/mol)

R = fluoro: C=CC(=C)OC.N=CF → COC1=CCC(F)NC1

barrier, kcal/mol
C=CC(=C)OC.N=CC(F)(F)F → COC1=CCC(C(F)(F)F)NC1: 23.0
C#CC=N.C=CC(=C)OC → C#CC1CC=C(OC)CN1: 26.1
C=CC(=C)OC.C=N → COC1=CCCNC1: 28.9
C=CC(=C)OC.N=CCN → COC1=CCC(CN)NC1: 29.1
C=CC(=C)OC.N=CC1CC1 → COC1=CCC(C2CC2)NC1: 30.9
C=CC(=C)OC.N=CC(N)=O → COC1=CCC(C(N)=O)NC1: 32.7
C=CC(=C)OC.CCC=N → CCC1CC=C(OC)CN1: 32.9
C=CC(=C)OC.N=CF → COC1=CCC(F)NC1: 33.3
C=CC(=C)OC.N=CS → COC1=CCC(S)NC1: 33.8